Easiest reactions found, calculated (gas phase, no zero-point energy; relative to separate molecules; products apart, ions in contact; closed-shell steps only; from a machine-learned potential)

reaction, barrier, reaction energy (kcal/mol)
CN(C)[C@H]1CO[C@@H](OS(=O)(=O)O)C1 >> CN(C)[C@H]1CO[C@@H]([OH+]S(=O)(=O)[O-])C1  40.0 ± 0.9  9.5 ± 0.9
NCC(=O)C/C=N/O >> NCC(=O)/C=C/NO  61.1 ± 0.6  7.7 ± 0.6
NCC(=O)C/C=N/O >> N#CCC(=O)CN.O  62.8 ± 0.6  -29.7 ± 0.6
NCC(=O)C/C=N/O >> NC/C(O)=C/C=N/O  66.7 ± 0.6  -0.1 ± 0.6
NCC(=O)C/C=N/O >> N/C=C(/O)C/C=N/O  68.2 ± 0.6  9.9 ± 0.6
FC(F)(F)OC(Br)CCC1CCC1 >> Br/C=C/CC1CCC1.OC(F)(F)F  66.0 ± 0.9  15.4 ± 0.9
FC(F)(F)OC(Br)CCC1CCC1 >> C=C[C@H](C)CC[C@H](Br)OC(F)(F)F  79.6 ± 2.2  -3.3 ± 0.9
FC(F)(F)OC(Br)CCC1CCC1 >> CCC/C=C/CC(Br)OC(F)(F)F  95.5 ± 0.9  -4.6 ± 0.9
O=C(Cl)C1=C2SC21 >> O=C(Cl)C#CC=S  22.6 ± 0.5  -35.8 ± 0.5
O=C(Cl)C1=C2SC21 >> O=C=C1[C]SC1Cl  31.8 ± 0.5  -7.1 ± 0.5
O=C(Cl)C1=C2SC21 >> O=C=C1[C@H]2S[C@@]12Cl  47.3 ± 0.6  -1.0 ± 0.5
C[C@H](Cl)[C@@]1(F)OCP1 >> CC(Cl)C1=PCO1.F  43.9 ± 0.6  10.3 ± 0.6
C[C@H](Cl)[C@@]1(F)OCP1 >> C=P.CC(Cl)C(=O)F  52.3 ± 0.6  1.5 ± 0.6
C[C@H](Cl)[C@@]1(F)OCP1 >> C/C(Cl)=C1\OCP1.F  52.6 ± 0.6  16.4 ± 0.6
C[C@H](Cl)[C@@]1(F)OCP1 >> C=CC1(F)OCP1.Cl  60.4 ± 0.6  21.0 ± 0.6
C[C@H](Cl)[C@@]1(F)OCP1 >> C=O.CC(Cl)C(F)=P  61.3 ± 0.6  23.0 ± 0.6
C[C@H](Cl)[C@@]1(F)OCP1 >> C[C@H]1OCP[C@@]1(F)Cl  63.1 ± 0.6  -7.2 ± 0.6
C[C@H](Cl)[C@@]1(F)OCP1 >> CC(Cl)/C(F)=P/CO  67.0 ± 0.6  3.7 ± 0.6
CNC=C(C)C.O=C/C(S)=N\O >> CNC(C(C)C)N(O)C(=S)C=O  9.0 ± 0.8  -24.5 ± 0.8
CNC=C(C)C.O=C/C(S)=N\O >> C/[NH+]=C\C(C)C.O=C/C(S)=N\[O-]  19.1 ± 0.8  17.0 ± 0.8
CNC=C(C)C.O=C/C(S)=N\O >> C=C(C)[C@H](NC)[C@H](O)/C(S)=N\O  21.8 ± 0.8  -12.7 ± 0.8
CNC=C(C)C.O=C/C(S)=N\O >> CNCC(C)(C)N(O)C(=S)C=O  27.5 ± 0.9  -18.7 ± 0.8
CNC=C(C)C.O=C/C(S)=N\O >> C/N=C/C(C)(C)OC/C(S)=N\O  28.5 ± 0.8  -13.0 ± 0.8
CNC=C(C)C.O=C/C(S)=N\O >> CNCC(C)(C)C(S)(C=O)N=O  34.3 ± 0.8  -1.2 ± 0.8